Ring closure (ring of 4): 12 computed examples (gas phase, no zero-point energy; closed-shell steps only; from a machine-learned potential)

reaction energy in kcal/mol
C=CC(=C=O)C#N → N#CC1=CCC1=O: 2.1 ± 0.5
C/C=N/C(=C/S)CCC → CCCC1=N[C@H](C)[C@H]1S: 3.0 ± 0.6
O=NC1=C(O)CN=C=C1F → O=NC1=C(F)C2=NCC21O: 30.7 ± 2.1
C=C/N=C(\F)C(O)CN → NC[C@H](O)[C@]1(F)CC=N1: 7.5 ± 0.6
C=C=C(NC)C(C)=C=N → C=C1C(=N)C(C)=C1NC: -24.1 ± 0.6
CC1=C2C(=O)CSC12 → C[C@]12OC3=C1[C@H]2SC3: 51.2 ± 0.6
C/N=C1/N=NCOC1=O → CN1C2=NN1COC2=O: 71.7 ± 0.6
C=C(C)/N=C(\C)CCS → CC1=NC(C)(CCS)C1: 3.6 ± 0.6
Cc1nccnc1C=O → CC12N=CC=NC1=CO2: 58.5 ± 0.6
CC(=C/N)/N=C/CF → CC1=N[C@H](CF)[C@@H]1N: 7.6 ± 0.6
C/C=C(S)/C(Cl)=C(/CC)CBr → CC[C@]1(CBr)C(Cl)=C(S)[C@H]1C: 3.7 ± 0.8
C/C=C/C(N)=C/OC → CO[C@H]1C(N)=C[C@@H]1C: 10.3 ± 0.6